Calculated reaction path (gas phase, no zero-point energy; ±3 kJ/mol)

CCC(Br)C=O → CC[C@@H]1O[C@H]1Br

Reactant (Å):
C -1.033 -0.225 -1.435
C -0.296 -0.589 -0.156
C 0.512 0.560 0.423
Br -0.646 2.032 0.977
C 1.261 0.144 1.663
O 2.464 0.087 1.713
H -1.772 0.552 -1.251
H -1.544 -1.096 -1.842
H -0.337 0.142 -2.189
H 0.414 -1.396 -0.355
H -0.993 -0.952 0.600
H 1.209 0.977 -0.298
H 0.629 -0.129 2.526

Transition state (Å), 238 kJ/mol above it:
C -0.977 -0.478 -1.460
C -0.144 -0.827 -0.223
C 0.557 0.360 0.294
Br -0.148 2.644 1.574
C 0.837 0.626 1.671
O 2.103 0.503 1.635
H -1.745 0.251 -1.210
H -1.459 -1.372 -1.845
H -0.349 -0.059 -2.243
H 0.630 -1.553 -0.498
H -0.749 -1.280 0.562
H 1.073 1.022 -0.386
H 0.237 0.271 2.505

Product (Å), at 88 kJ/mol:
C -0.895 -0.697 -1.276
C 0.205 -0.883 -0.238
C 0.709 0.438 0.257
Br 0.199 2.939 1.709
C 0.233 1.034 1.497
O 1.488 0.425 1.477
H -1.750 -0.174 -0.849
H -1.241 -1.659 -1.650
H -0.539 -0.116 -2.125
H 1.041 -1.436 -0.667
H -0.157 -1.460 0.614
H 1.100 1.125 -0.486
H -0.525 0.571 2.113

Bond lengths, start to saddle to product (Å; atoms in order): C3-Br4 1.95, 2.71, 2.94; C3-O6 2.39, 2.05, 1.45; Br4-C5 2.77, 2.25, 1.92


CC(=O)O[C@H]1CO[C@H](OS(=O)(=O)O)C1 → CC(=O)O[C@H]1CO[C@H](O)C1.O=S(=O)=O

Reactant (Å):
O 1.755 -0.524 0.442
C 1.082 -0.514 -0.752
C -0.314 0.052 -0.493
C -0.209 0.644 0.917
C 1.277 0.591 1.204
O 1.856 0.389 -1.634
S 1.467 0.423 -3.151
O 0.557 1.473 -3.399
O 1.189 -0.904 -3.578
O 2.840 0.896 -3.738
O -0.849 -0.198 1.889
C -2.198 -0.132 1.903
C -2.766 -1.041 2.949
O -2.829 0.570 1.156
H 1.120 -1.497 -1.206
H -0.592 0.799 -1.232
H -1.056 -0.741 -0.518
H -0.630 1.642 0.985
H 1.500 0.401 2.248
H 1.770 1.505 0.870
H 3.449 0.148 -3.755
H -2.333 -0.807 3.919
H -2.506 -2.071 2.712
H -3.844 -0.928 2.979

Transition state (Å), 148 kJ/mol above it:
O 1.926 -0.563 0.147
C 1.137 -0.494 -0.971
C -0.279 -0.193 -0.518
C -0.078 0.460 0.856
C 1.427 0.411 1.076
O 1.616 0.659 -1.763
S 1.159 0.753 -3.477
O 0.489 1.981 -3.663
O 0.504 -0.470 -3.773
O 2.638 0.768 -3.708
O -0.691 -0.302 1.907
C -2.037 -0.188 1.972
C -2.593 -0.993 3.106
O -2.675 0.475 1.197
H 1.272 -1.386 -1.575
H -0.821 0.436 -1.217
H -0.825 -1.126 -0.403
H -0.473 1.472 0.891
H 1.691 0.083 2.075
H 1.884 1.379 0.864
H 2.630 0.613 -2.436
H -2.046 -0.780 4.020
H -2.471 -2.053 2.886
H -3.645 -0.763 3.226

Product (Å), at 45 kJ/mol:
O 1.889 -0.492 0.353
C 1.173 -0.454 -0.829
C -0.213 0.097 -0.521
C -0.085 0.626 0.911
C 1.409 0.588 1.165
O 1.826 0.485 -1.731
S 1.103 0.536 -3.745
O 0.240 1.642 -3.558
O 0.559 -0.775 -3.723
O 2.402 0.739 -4.277
O -0.690 -0.265 1.861
C -2.038 -0.208 1.914
C -2.574 -1.157 2.941
O -2.692 0.517 1.211
H 1.200 -1.437 -1.290
H -0.489 0.880 -1.223
H -0.964 -0.686 -0.576
H -0.518 1.615 1.032
H 1.659 0.367 2.197
H 1.874 1.524 0.853
H 2.751 0.220 -1.816
H -2.104 -0.966 3.902
H -2.330 -2.178 2.651
H -3.648 -1.039 3.014

Changing bonds at start, saddle and product (Å; atoms numbered as listed): O6-S7 1.57, 1.78, 2.14; O10-H21 0.97, 1.28, 2.54; O6-H21 2.66, 1.22, 0.97